[R]CS(=O)(=O)Cl with pyrrole (addition): calculated barriers for 9 substituents R (gas phase, electronic energies; relative to separate molecules; closed-shell steps only; lowest routes found; from a machine-learned potential, ±4 kJ/mol)

R = acetyl: CC(=O)CS(=O)(=O)Cl.c1cc[nH]c1 → CC(=O)CS(=O)(O)(Cl)n1cccc1

barrier, kJ/mol
O=S(=O)(Cl)CS.c1cc[nH]c1 → O=S(O)(Cl)(CS)n1cccc1: 218
NC(=O)CS(=O)(=O)Cl.c1cc[nH]c1 → NC(=O)CS(=O)(O)(Cl)n1cccc1: 222
CS(=O)(=O)Cl.c1cc[nH]c1 → CS(=O)(O)(Cl)n1cccc1: 226
O=S(=O)(Cl)CCCl.c1cc[nH]c1 → O=S(O)(Cl)(CCCl)n1cccc1: 234
CC(=O)CS(=O)(=O)Cl.c1cc[nH]c1 → CC(=O)CS(=O)(O)(Cl)n1cccc1: 259
O=S(=O)(Cl)CC(F)(F)F.c1cc[nH]c1 → O=S(O)(Cl)(CC(F)(F)F)n1cccc1: 261
O=S(=O)(Cl)CC1CO1.c1cc[nH]c1 → O=S(O)(Cl)(CC1CO1)n1cccc1: 261
NCCS(=O)(=O)Cl.c1cc[nH]c1 → NCCS(=O)(O)(Cl)n1cccc1: 263
O=S(=O)(Cl)CCO.c1cc[nH]c1 → O=S(O)(Cl)(CCO)n1cccc1: 272